Calculated reaction energies (electronic energies, gas phase; products apart; closed-shell steps only; machine-learned potential, ±0.03 eV)

C#COCC(N)(O)CN
→ C#COCC(=O)CN.N: energy change 0.56 eV  (loss of ammonia)
→ C#COCC(=N)CN.O: energy change 0.64 eV  (loss of water)
→ C=C1OCC(N)(CN)O1: energy change -1.83 eV
→ NCC1(N)CO[C]CO1: energy change 0.58 eV
→ NC1(O)CNC[C]OC1: energy change 0.64 eV

* * *

CCC(C)(C)CC[SiH3]
→ CCC(C)(C)C(C)[SiH3]: energy change 0.10 eV

* * *

CNCOC(C)(C)F
→ C=C(C)OCNC.F: energy change 0.84 eV  (loss of hydrogen fluoride)
→ C=N.COC(C)(C)F: energy change 0.93 eV